Loss of methane, calculated (gas phase, electronic energies; products apart; closed-shell steps only; machine-learned potential)

reaction energy, barrier in kcal/mol
CC1(C)CC(=N)CC1(C)CF | C.CC1(C)CC(=N)C=C1CF | 15 ± 1 | 110 ± 1
CS[Si](C)(C)C(C)C | C.C=C[Si](C)(C)SC | 20 ± 1 | 89 ± 2
C=C(C)C1C/C(=N/C)N(C)C1 | C.C=NC1=NCC(C(=C)C)C1 | 12 ± 1 | 76 ± 1
C=C(NC)N(CC)C(C)N | C.C=C(NC)N(C=N)CC | 4 ± 1 | 82 ± 1
CCN(CC)C(C)(S)NN | C.C=[N+](CC)C(C)([S-])NN | 28 ± 1 | 66 ± 1
CN(CC(N)F)C(C)(C)S | C.CC(=S)N(C)CC(N)F | -5 ± 1 | 69 ± 1
CC(C)/C(CN)=C(/N)O | C.C/C=C(/CN)C(N)=O | -8 ± 1 | 55 ± 1
BC(=C)/C=C(/C)O | BC(=C)C=C=O.C | 16 ± 1 | 90 ± 1
C#C/C=C(\C)[C@H](C)[C@H](C)O | C.C#C/C=C(\C)C(C)C=O | 12 ± 1 | 89 ± 1
CC[Si](C)(C)OC1CCSC1 | C.C/C=[Si](/C)OC1CCSC1 | 53 ± 1 | 93 ± 1
CO/C=C/C(C)(O)OC | C.CO/C=C/C(=O)OC | -8 ± 1 | 78 ± 1
CC(=N)C(=S)/N=C\N | C.N#CC(=S)/N=C\N | 12 ± 1 | 107 ± 1